[1,3] hydrogen shift, calculated reaction energy (electronic energies, gas phase; closed-shell steps only; machine-learned potential, ±0.03 eV)

reaction energy in eV
CC1OCCC=C1P>>CC1OCCCC1=P  0.02
CC(=O)[C@@](C)(N)[C@H](C)CN>>C=C(O)[C@@](C)(N)[C@H](C)CN  0.53
CC1(SN)CC(N)=CCC1=O>>CC1(SN)CC([NH3+])=[C-]CC1=O  3.05
C=C1C(=S)CCC1(C)C>>C=C1C(S)=CCC1(C)C  0.06
CC1=C(CCl)NCNC1>>CC1=C([CH-]Cl)[NH2+]CNC1  2.48
CNO/C=N/C(N)CN>>CNO/C=N/C([NH3+])[CH-]N  2.94